Easiest reactions found, calculated (electronic energies, gas phase; reactants and products apart; closed-shell steps only)

CN/N=C/N(C)N

| product | barrier (kcal/mol) | reaction energy (kcal/mol) |
|---|---|---|
| CN/N=[C-]/N(C)[NH3+] | 64 ± 1 | 64 ± 1 |
| C=N/C=N/NC.N | 69 ± 1 | -5 ± 1 |
| CNN(C)/C=N/N | 73 ± 1 | 0 ± 1 |

C[C@@H]1O[C@@H]1N=S

| product | barrier (kcal/mol) | reaction energy (kcal/mol) |
|---|---|---|
| C/C=[O+]/C=N\[S-] | 28 ± 2 | 18 ± 2 |
| CC1OC=[N+]1[S-] | 29 ± 2 | -12 ± 2 |
| C=CO/C=N/S | 40 ± 2 | -20 ± 2 |
| CC1O/C1=N/S | 52 ± 2 | -12 ± 2 |
| C=CC(O)N=S | 62 ± 2 | -10 ± 2 |

C#CN=C=O.OCCC(F)S

| product | barrier (kcal/mol) | reaction energy (kcal/mol) |
|---|---|---|
| C=C=NC(=O)SC(F)CCO | 31 ± 1 | -26 ± 1 |

NC1=NCS[C]1.NC1CCSS1

| product | barrier (kcal/mol) | reaction energy (kcal/mol) |
|---|---|---|
| NC1=NCS[C@@H]1N[C@@H]1CCSS1 | 17 ± 1 | -54 ± 1 |
| NC1=NCS[C@@H]1[C@H]1CSS[C@@H]1N | 41 ± 1 | -59 ± 1 |

[BH3-][N+]#CCC(F)(F)F

| product | barrier (kcal/mol) | reaction energy (kcal/mol) |
|---|---|---|
| BN=CCC(F)(F)F | 22 ± 1 | -24 ± 1 |
| FC(F)(F)CC1=[NH+][BH2-]1 | 45 ± 1 | 5 ± 1 |
| F.[BH3-][N+]#CC=C(F)F | 72 ± 1 | 27 ± 1 |
| [BH3-][N+]#CC(F)(F)CF | 109 ± 1 | 25 ± 1 |

CC1=CNC(CBr)SS1

| product | barrier (kcal/mol) | reaction energy (kcal/mol) |
|---|---|---|
| C/C(=C/N=C/CBr)SS | 41 ± 1 | 17 ± 1 |
| CC(=S)/C=[NH+]\C([S-])CBr | 43 ± 2 | 42 ± 2 |
| CC(=S)C=N.S=CCBr | 44 ± 1 | 39 ± 1 |
| C/C(=C/N=C\CBr)SS | 44 ± 1 | 20 ± 1 |
| C/C(S)=C/NC(=S)CBr | 53 ± 2 | 2 ± 1 |
| CC(=S)CNC(=S)CBr | 72 ± 1 | 3 ± 1 |